Easiest reactions found, calculated (electronic energies, gas phase; products apart; ±0.3 kcal/mol)

Reactions of C=C(C)C(=C=O)OC

| product | barrier (kcal/mol) | reaction energy (kcal/mol) |
|---|---|---|
| COC1=C(C)CC1=O | 18.8 | -13.9 |
| C=C(C)C#CO.C=O | 68.8 | 31.9 |